Calculated barriers for different R in [R]C1=CC1 with imidazole ([4+2] cycloaddition) (electronic energies, gas phase; relative to separate molecules; lowest routes found; from a machine-learned potential, ±0.7 kcal/mol)

R = chloro: ClC1=CC1.c1c[nH]cn1 → Cl[C@]12C[C@H]1[C@@H]1C=N[C@H]2N1

barrier, reaction energy (kcal/mol)
fluoro: 17.8, -30.2
isopropenyl: 20.4, -22.5
chloro: 17.4, -28.2
2-thienyl: 18.3, -23.8
H: 17.8, -24.2
4-fluorophenyl: 21.7, -23.2